[R]CC(C)OC(=O)CCN: computed barriers for 5 substituents R (electronic energies, gas phase; closed-shell steps only; lowest routes found; ±0.8 kcal/mol)

R = methoxymethyl: COCCC(C)OC(=O)CCN → C=CCCOC.NCCC(=O)O

barrier, kcal/mol
CC(CB(O)O)OC(=O)CCN → C=CCB(O)O.NCCC(=O)O: 51
CC(CCC(=O)O)OC(=O)CCN → C=CCCC(=O)O.NCCC(=O)O: 53
COCCC(C)OC(=O)CCN → C=CCCOC.NCCC(=O)O: 53
CC(C)OC(=O)CCN → C=CC.NCCC(=O)O: 54
CC(COC(F)(F)F)OC(=O)CCN → C=CCOC(F)(F)F.NCCC(=O)O: 56